Loss of methane: 15 computed examples (gas phase, no zero-point energy; products apart; closed-shell steps only; from a machine-learned potential)

(barrier, reaction energy; kcal/mol)
C/C(O)=C1\CCSC1C → C.CC(=O)C1=CSCC1: 59 ± 1, 4 ± 1
CSC(C)/C=C\N → C.CS/C=C/C=N: 67 ± 1, 15 ± 1
CC(Cl)(/C=C\O)CCl → C.O=C/C=C(\Cl)CCl: 74 ± 1, 15 ± 1
COC1=NCOC1C → C.COc1cocn1: 77 ± 1, 13 ± 1
COC1=C(Cl)CCC1C → C.COC1=CCC=C1Cl: 82 ± 1, 16 ± 1
CCSC(=S)C(C)(O)OC → C.CCSC(=S)C(=O)OC: 86 ± 1, 2 ± 1
CC(CO)C(C)(C)N → C.CC(=N)C(C)CO: 86 ± 2, 9 ± 1
C/C=C(/CC)N(C)C(C)N → C.C/C=C(/CC)N(C)C=N: 87 ± 1, 2 ± 1
CC1(C)CCC1(C)P → C.CC1(C)CCC1=P: 88 ± 2, 18 ± 1
COCC(=O)F → C.O=CC(=O)F: 90 ± 2, 7 ± 1
C=C(COCC)CC(C)P → C.C=C(CC=P)COCC: 92 ± 2, 20 ± 1
CC1=CC1(C)CCl → C.C=C1C=C1CCl: 93 ± 1, 30 ± 1
C[C@@](O)(Cl)[C@](O)(F)[SiH3] → C.O=C(Cl)C(O)(F)[SiH3]: 93 ± 1, 14 ± 1
C=C[C@@H](O)[C@@](C)(N)CC → C.C=CC(O)C(=N)CC: 100 ± 1, 14 ± 1
C=CCN/C=C/CC(C)=N → C.C=CCN/C=C/CC#N: 102 ± 1, 4 ± 1